Loss of ethane, calculated (gas phase, no zero-point energy; products apart; closed-shell steps only; machine-learned potential)

(barrier, reaction energy; kJ/mol)
- CCC(=O)NC=N → CC.N=CN=C=O: 365 ± 2, 82 ± 2
- CCC(O)CC(=O)C[SiH3] → CC.O=CCC(=O)C[SiH3]: 394 ± 3, 79 ± 3
- CC/C(N)=C(\CCl)C(=O)O → CC.N=C=C(CCl)C(=O)O: 432 ± 3, 158 ± 3
- CCB(N)O → CC.N=BO: 352 ± 2, 183 ± 1
- CCC(O)CP(C)CC → CC.CCP(C)CC=O: 376 ± 3, 57 ± 3
- CC/C(O)=C(/CC)CN → CC.CCC(=C=O)CN: 380 ± 3, 74 ± 3